Calculated barriers (gas phase, no zero-point energy; relative to separate molecules; closed-shell steps only)

Reactions of C=C(S)/C(N)=N/C(C)(C)O
  C=C(S)C(=N)N=C(C)C.O   Ea = 32.6 ± 0.7 kcal/mol  (loss of water)
  CC(=S)/C(N)=N/C(C)(C)O   Ea = 58.7 ± 0.7 kcal/mol  ([1,3] hydrogen shift)
  C=C(S)C(=N)NC(C)(C)O   Ea = 61.3 ± 0.7 kcal/mol
  C.C=C(S)/C(N)=N/C(C)=O   Ea = 81.9 ± 0.7 kcal/mol  (loss of methane)
Reactions of C[C@@H](SO)[C@](N)([SiH3])S
  C[C@@H](SO)[C@]([NH3+])([SiH3])[S-]   Ea = 29.9 ± 0.6 kcal/mol  ([1,3] hydrogen shift)
  C/C(SO)=C(\N)[SiH3].S   Ea = 41.8 ± 0.6 kcal/mol  (loss of hydrogen sulfide)
  C[C@H]1SO[SiH2][C@]1(N)S.[H][H]   Ea = 42.1 ± 0.6 kcal/mol  (loss of hydrogen)
  CC(SO)C(N)=[SiH2].S   Ea = 50.6 ± 0.6 kcal/mol  (loss of hydrogen sulfide)
  CC(=S)C(N)([SiH3])S.O   Ea = 57.8 ± 0.6 kcal/mol  (loss of water)
  C[C@@H](S)[C@@](N)(S)[SiH2]O   Ea = 62.9 ± 2.1 kcal/mol
  C=CC(N)([SiH3])S.OS   Ea = 67.7 ± 2.1 kcal/mol
Reactions of F[C@@]1(Br)C[C@]12CS2
  C=C(F)C1(Br)CS1   Ea = 42.4 ± 2.1 kcal/mol
  F[C@]12C[C@@]1(Br)CS2   Ea = 64.7 ± 0.5 kcal/mol
  FC1(Br)C=C1CS   Ea = 74.3 ± 0.5 kcal/mol
  BrC1=CC12CS2.F   Ea = 79.5 ± 0.5 kcal/mol  (loss of hydrogen fluoride)
Reactions of Cl/C=C/Cl.O=NC1=C(F)SN1
  F[C@@]12SNC1=NO[C@H](Cl)[C@H]2Cl   Ea = 24.6 ± 0.8 kcal/mol  ([4+2] cycloaddition)
  FC1=C(N2O[C@@H](Cl)[C@@H]2Cl)NS1   Ea = 29.1 ± 2.2 kcal/mol  ([2+2] cycloaddition)
Reactions of CC=C=N/N=C(\O)OC
  C/C=C\N=N/C(=O)OC   Ea = 36.1 ± 0.6 kcal/mol  ([1,5] hydrogen shift)
Reactions of CCC(C)C1=NCCS1
  C/C=C1/NCCS1.C=C   Ea = 60.3 ± 0.6 kcal/mol  (loss of ethylene)
  CC/C(C)=C1\NCCS1   Ea = 74.5 ± 0.6 kcal/mol  ([1,3] hydrogen shift)
  C/C=N\C(=S)C(C)CC   Ea = 75.3 ± 0.7 kcal/mol
  C1CS1.CCC(C)C#N   Ea = 75.5 ± 0.6 kcal/mol
  CCC(C)C1=[NH+][CH-]CS1   Ea = 78.7 ± 0.7 kcal/mol  ([1,2] hydrogen shift)
  CCC(C)C#[N+]CC[S-]   Ea = 79.0 ± 2.1 kcal/mol  (ring opening)
Reactions of NCN=C=NCS
  C=N.N#CNCS   Ea = 32.1 ± 0.5 kcal/mol
  C=S.N#CNCN   Ea = 34.4 ± 0.5 kcal/mol
  C=N.N=C=NCS   Ea = 43.2 ± 0.5 kcal/mol
  C=S.N=C=NCN   Ea = 43.9 ± 0.5 kcal/mol
  C=N/C(S)=N/CN   Ea = 47.7 ± 0.5 kcal/mol  ([1,3] shift of a group)
  C=N/C(N)=N/CS   Ea = 52.0 ± 0.5 kcal/mol  ([1,3] shift of a group)
Reactions of CCONCF.O=C=NSC=O
  CCON(CF)C(O)SN=C=O   Ea = 36.4 ± 0.8 kcal/mol  (addition)
  CCON(C=O)CF.O=C=NS   Ea = 37.6 ± 0.9 kcal/mol